Computed barriers and reaction energies (gas phase, no zero-point energy; products apart; closed-shell steps only; ±0.6 kcal/mol)

N#CC1=CS[CH:1]=[CH:2]S1>>N#CC1=CS[CH2:1][C:2]S1
broken C2–H3; formed C1–H3
energy change 42.8 kcal/mol; activation energy 65.3 kcal/mol

N#CC1=C[S:1][CH:2]=[CH:3][S:4]1>>N#CC(C=[S:1])=[S:4].[CH:2]#[CH:3]
broken S1–C2, C3–S4
energy change 62.4 kcal/mol; activation energy 69.1 kcal/mol

N#C[C:1]1=[CH:2][S:3]C=C[S:4]1>>C(C=[S:4])=[S:3].N#C[C:1]#[CH:2]
broken C1–S4, C2–S3
energy change 58.0 kcal/mol; activation energy 69.6 kcal/mol

C(C1=C[S:2][CH:3]=CS1)#[N:1]>>C1=C(C=[S:2])SC=[CH:3][N:1]=1
broken S2–C3; formed N1–C3
energy change 43.1 kcal/mol; activation energy 97.3 kcal/mol

---

CCCC(=[O:1])[O:2]/[C:3](=C/N)[CH3:4]>>CCCC([OH:1])=[O:2].NC=[C:3]=[CH2:4]
broken O2–C3, C4–H5; formed O1–H5
energy change 28.7 kcal/mol; activation energy 59.8 kcal/mol

---

C[CH:2](/C=C\[CH3:1])[N:3](C)N>>C/[CH:2]=C\C=[CH2:1].C[NH:3]N
broken C1–H4, C2–N3; formed N3–H4
energy change 18.3 kcal/mol; activation energy 50.5 kcal/mol

C/[CH:1]=C\[CH:2](C)[N:3](N)[CH3:4]>>C[CH2:1]/C=[CH:2]\C.N[N:3]=[CH2:4]
broken C2–N3, C4–H5; formed C1–H5
energy change 10.4 kcal/mol; activation energy 53.7 kcal/mol